Computed reactions, easiest found (gas phase, electronic energies; relative to the pair in contact; products in contact; ±0.6 kcal/mol)

Reactions of C=CCCl.C=[O+]C

| product | barrier (kcal/mol) | reaction energy (kcal/mol) |
|---|---|---|
| C=[O+]CCCCCl | 3 | -24 |
| C[OH+]CC/C=C\Cl | 7 | -24 |

---

Reactions of ClC/C=C/C1CC1.[NH4+]

| product | barrier (kcal/mol) | reaction energy (kcal/mol) |
|---|---|---|
| ClCC[CH+]C1CC1.N | 17 | +13 |
| CCC([NH3+])/C=C/CCl | 81 | -24 |

---

Reactions of C=C[O-].[SiH3]/C=C\CCl

| product | barrier (kcal/mol) | reaction energy (kcal/mol) |
|---|---|---|
| C=COC/C=C\[SiH3].[Cl-] | 8 | -22 |

---

Reactions of C/C=C/CCl.O=[N+]=O

| product | barrier (kcal/mol) | reaction energy (kcal/mol) |
|---|---|---|
| CC(/C=C\Cl)[N+](=O)O | 6 | -32 |

---

Reactions of CC(=O)O/C=C\CCl.[Br-]

| product | barrier (kcal/mol) | reaction energy (kcal/mol) |
|---|---|---|
| CC(=O)O/C=C\CBr.[Cl-] | 18 | +9 |
| C=CC(Br)OC(C)=O.[Cl-] | 25 | +7 |
| C=C=COC(C)=O.Cl.[Br-] | 49 | +25 |
| CC(=O)[O-].ClC/C=C/Br | 51 | +19 |
| Br.C#CCCl.CC(=O)[O-] | 61 | +52 |

---

Reactions of CN(C)/C=C/CCl.[Br-]

| product | barrier (kcal/mol) | reaction energy (kcal/mol) |
|---|---|---|
| CN(C)/C=C/CBr.[Cl-] | 20 | +9 |
| C=C/C=N\C.CBr.[Cl-] | 42 | +21 |